Calculated reactions, lowest barriers found (electronic energies, gas phase; products apart; closed-shell steps only; machine-learned potential)

Start: CC(C)CC(=O)C(O)CC(=O)O

| product | barrier (eV) | reaction energy (eV) | kind |
|---|---|---|---|
| CC(C)C[C@]1(O)OC(O)=C[C@H]1O | 2.24 ± 0.02 | 0.92 ± 0.02 |  |
| CC(C)CC1=C(O)CC(O)(O)O1 | 2.52 ± 0.02 | 0.93 ± 0.02 |  |
| CC(C)CC=O.O=C(O)/C=C/O | 3.59 ± 0.02 | 1.16 ± 0.02 |  |

Start: NC#CC(N)F

| product | barrier (eV) | reaction energy (eV) | kind |
|---|---|---|---|
| F.N=CC#CN | 1.61 ± 0.02 | 0.52 ± 0.02 | loss of hydrogen fluoride |
| NC=C=C(N)F | 1.69 ± 0.02 | -0.08 ± 0.02 | [1,3] shift of a group |
| F.N=C=C=CN | 1.76 ± 0.02 | 0.42 ± 0.02 | loss of hydrogen fluoride |
| N[C]/C(F)=C\N | 2.02 ± 0.02 | 0.31 ± 0.02 | [1,2] shift of a group |
| N.N=C=C=CF | 2.33 ± 0.02 | 0.96 ± 0.02 | loss of ammonia |
| NC1=[C-]C(F)[NH2+]1 | 2.35 ± 0.02 | 2.29 ± 0.02 | ring closure (ring of 4) |
| N=C=CC(N)F | 3.35 ± 0.02 | -0.48 ± 0.02 |  |
| C#CN.N=CF | 3.59 ± 0.02 | 0.82 ± 0.02 |  |

Start: N=C(NO)C1CCOC1

| product | barrier (eV) | reaction energy (eV) | kind |
|---|---|---|---|
| N/C(=N/O)C1CCOC1 | 2.10 ± 0.03 | -0.25 ± 0.03 | [1,3] hydrogen shift |
| N/C(NO)=C1\CCOC1 | 2.84 ± 0.03 | 0.46 ± 0.03 | [1,3] hydrogen shift |

Start: O=C(CBr)C(O)S

| product | barrier (eV) | reaction energy (eV) | kind |
|---|---|---|---|
| O.O=C(C=S)CBr | 1.58 ± 0.02 | 0.71 ± 0.02 | loss of water |
| O=CC(=O)CBr.S | 2.37 ± 0.02 | 0.76 ± 0.02 | loss of hydrogen sulfide |
| O/C(S)=C(/O)CBr | 3.05 ± 0.02 | 0.34 ± 0.02 | [1,3] hydrogen shift |
| O/C(=C/Br)C(O)S | 3.07 ± 0.02 | 0.50 ± 0.02 | [1,3] hydrogen shift |

Start: CNO[C@]1(C)O[C@@]1(F)[C@@H](C)F

| product | barrier (eV) | reaction energy (eV) | kind |
|---|---|---|---|
| CNO[C@@](C)(F)C(=O)[C@@H](C)F | 1.73 ± 0.03 | -0.88 ± 0.03 |  |
| C=N.C[C@@H](F)[C@]1(F)O[C@@]1(C)O | 2.42 ± 0.03 | -0.94 ± 0.03 |  |
| C=C[C@]1(F)O[C@@]1(C)ONC.F | 3.03 ± 0.03 | 0.61 ± 0.03 | loss of hydrogen fluoride |
| CNOC(C)(O)/C(F)=C(\C)F | 3.20 ± 0.03 | -0.22 ± 0.03 |  |

Start: C#CCCC(=O)CO

| product | barrier (eV) | reaction energy (eV) | kind |
|---|---|---|---|
| C=C=COC(=C)CO | 2.41 ± 0.01 | 1.07 ± 0.01 | [3,3] sigmatropic shift |
| C#CCC/C(O)=C\O | 3.06 ± 0.01 | 0.55 ± 0.01 | [1,3] hydrogen shift |
| OCC1CC=C=CO1 | 3.40 ± 0.01 | 1.28 ± 0.01 |  |
| O=C1CCC=COC1 | 3.61 ± 0.01 | -0.89 ± 0.02 |  |
| OCC1(O)C=C=CC1 | 3.66 ± 0.01 | 1.94 ± 0.09 |  |
| C=C1CC1C(=O)CO | 3.69 ± 0.01 | 0.14 ± 0.01 |  |
| C#CCCC=O.C=O | 4.65 ± 0.01 | 1.14 ± 0.01 | loss of formaldehyde |